Computed barriers and reaction energies (gas phase, no zero-point energy; reactants and products apart; from a machine-learned potential)

O[C:1]1([OH:2])C[O:3]1>>O[C:1](C[OH:3])=[O:2]
broken C1–O3, O2–H4; formed O3–H4
ΔE = -140 ± 1 kJ/mol; activation energy 105 ± 1 kJ/mol

C1O[C:2]1([OH:1])[OH:3]>>C1O[C:2]1=[O:3].[OH2:1]
broken O1–C2, O3–H4; formed O1–H4
ΔE = +38 ± 1 kJ/mol; activation energy 198 ± 1 kJ/mol

O[C:1]1([OH:2])O[CH2:3]1>>O[C:1](O[CH3:3])=[O:2]
broken C1–C3, O2–H4; formed C3–H4
ΔE = -155 ± 1 kJ/mol; activation energy 219 ± 1 kJ/mol

CNC(=[NH:1])[O:2][C:3](C)(C)[NH2:4]>>CNC([NH2:1])=[O:2].C[C:3](C)=[NH:4]
broken O2–C3, N4–H5; formed N1–H5
ΔE = -2 ± 3 kJ/mol; activation energy 75 ± 3 kJ/mol

CC(C)(N)[O:2]C(=N)[NH:1]C>>CC(C)(N)[OH+:2]/C([NH-])=[N:1]/C
broken N1–H3; formed O2–H3
ΔE = +207 ± 3 kJ/mol; activation energy 252 ± 3 kJ/mol

CC(C)(O[C:2](=N)[NH:1]C)[NH2:3]>>CC1(C)O[C:2](=N)[NH:3]1.C[NH2:1]
broken N1–C2, N3–H4; formed N1–H4, C2–N3
ΔE = +115 ± 3 kJ/mol; activation energy 297 ± 3 kJ/mol

N#C[C@:1]1(CF)S[C@@H:2]1Cl>>N#C[C-:1](CF)/[S+]=[CH:2]\Cl
broken C1–C2
ΔE = +128 ± 2 kJ/mol; activation energy 202 ± 9 kJ/mol

N#C[C@@:1]1(CF)[S:2][C@H:3]1Cl>>N#C/[C:1](CF)=[C:3](\Cl)[SH:2]
broken C1–S2, C3–H4; formed S2–H4
ΔE = -10 ± 2 kJ/mol; activation energy 214 ± 9 kJ/mol

N#C[C@:1]1(CF)[S:2][C@@H:3]1[Cl:4]>>N#C[C:1](CF)([CH:3]=[S:2])[Cl:4]
broken C1–S2, C3–Cl4; formed C1–Cl4
ΔE = +20 ± 2 kJ/mol; activation energy 215 ± 9 kJ/mol

N#C[C@:1]1(CF)[S:2][C@@H:3]1[Cl:4]>>N#C/[C:1](CF)=[CH:3]\[S:2][Cl:4]
broken C1–S2, C3–Cl4; formed S2–Cl4
ΔE = -2 ± 2 kJ/mol; activation energy 259 ± 9 kJ/mol

CC(=[S:1])[CH2:2][O:3][CH:4](C)C>>CC([SH:1])=[CH2:2].C[C:4](C)=[O:3]
broken C2–O3, C4–H5; formed S1–H5
ΔE = +9 ± 2 kJ/mol; activation energy 180 ± 2 kJ/mol

CC(=[S:1])[CH2:2]OC(C)C>>C/C([SH:1])=[CH:2]\OC(C)C
broken C2–H3; formed S1–H3
ΔE = -5 ± 2 kJ/mol; activation energy 230 ± 2 kJ/mol

CC(C)OCC([CH3:1])=[S:2]>>CC(C)OCC(=[CH2:1])[SH:2]
broken C1–H3; formed S2–H3
ΔE = +11 ± 2 kJ/mol; activation energy 249 ± 2 kJ/mol

CC(OC[C:1](C)=[S:2])[CH3:3]>>C[C@@H]1OC[C@:1](C)([SH:2])[CH2:3]1
broken C3–H4; formed C1–C3, S2–H4
ΔE = -58 ± 2 kJ/mol; activation energy 267 ± 2 kJ/mol

CC(=S)C[O:1][CH:2](C)[CH3:3]>>CC(=S)C[OH:1].C[CH:2]=[CH2:3]
broken O1–C2, C3–H4; formed O1–H4
ΔE = +67 ± 2 kJ/mol; activation energy 284 ± 2 kJ/mol

C[C:1](=S)[CH2:2]O[CH:3](C)C>>C[C-:3](C)[O+]=[CH2:2].C[CH:1]=S
broken C1–C2, C3–H4; formed C1–H4
ΔE = +302 ± 2 kJ/mol; activation energy 307 ± 2 kJ/mol

C/C(=[CH:1]/F)[NH:2]O.C/[C:3](Br)=[C:4](/N)F>>C/C([C@@H:1](F)[C@@:4](N)(F)[C@H:3](C)Br)=[N:2]\O
broken N2–H5; formed C1–C4, H5–C3
ΔE = -166 ± 4 kJ/mol; activation energy 128 ± 4 kJ/mol

C/[C:1](NO)=[CH:2]/F.C/[C:3](Br)=C(\F)[NH2:4]>>C[C@H:1](NO)[C@@H:2](F)[C@:3](C)(Br)C(F)=[NH:4]
broken N4–H5; formed C1–H5, C2–C3
ΔE = -116 ± 4 kJ/mol; activation energy 144 ± 4 kJ/mol

C/C(=[CH:1]/F)[NH:2]O.C/[C:3](Br)=[C:4](/N)F>>C/C([C@H:1](F)[C@@:4](N)(F)[C@H:3](C)Br)=[N:2]/O
broken N2–H5; formed C1–C4, H5–C3
ΔE = -161 ± 4 kJ/mol; activation energy 157 ± 4 kJ/mol

C/[C:1](NO)=[CH:2]/F.C/[C:3](Br)=C(\F)[NH2:4]>>C[C@H:1](NO)[C@@H:2](F)[C@@:3](C)(Br)C(F)=[NH:4]
broken N4–H5; formed C1–H5, C2–C3
ΔE = -127 ± 4 kJ/mol; activation energy 169 ± 4 kJ/mol

C/[C:1](NO)=[CH:2]/F.N/[C:4](F)=C(\Br)[CH3:3]>>C[C@:1](NO)([CH2:2]F)[C@@:4](N)(F)C(Br)=[CH2:3]
broken C3–H5; formed C1–C4, C2–H5
ΔE = -77 ± 4 kJ/mol; activation energy 187 ± 4 kJ/mol

CBC[C:1](C)([NH2:2])[OH:3]>>CBC[C:1](C)=[O:3].[NH3:2]
broken C1–N2, O3–H4; formed N2–H4
ΔE = +24 ± 2 kJ/mol; activation energy 171 ± 2 kJ/mol

CB[CH2:1][C:2](C)(N)[OH:3]>>CB[CH3:1].C[C:2](N)=[O:3]
broken C1–C2, O3–H4; formed C1–H4
ΔE = -13 ± 2 kJ/mol; activation energy 214 ± 2 kJ/mol

CBC[C:1](C)([NH2:2])[OH:3]>>CBC[C:1](C)=[NH:2].[OH2:3]
broken C1–O3, N2–H4; formed O3–H4
ΔE = +47 ± 2 kJ/mol; activation energy 219 ± 2 kJ/mol

CBC[C:1](O)([CH3:2])[NH2:3]>>CBC[C:1](O)=[CH2:2].[NH3:3]
broken C1–N3, C2–H4; formed N3–H4
ΔE = +75 ± 2 kJ/mol; activation energy 303 ± 2 kJ/mol